Calculated barriers for different R in [R]C(C)=N with cyclopentadiene (addition) (gas phase, no zero-point energy; relative to separate molecules; lowest routes found; machine-learned potential, ±0.7 kcal/mol)

R = trifluoromethoxy: C1=CCC=C1.CC(=N)OC(F)(F)F → C=C(NC1CC=CC1)OC(F)(F)F

| R | barrier (kcal/mol) | reaction energy (kcal/mol) |
|---|---|---|
| formyl | 38 | -17 |
| H | 40 | -10 |
| trifluoromethoxy | 44 | -5 |
| bromo | 47 | -6 |
| methoxy | 47 | -1 |